[R]CC(=O)NCCO: calculated barriers against R (gas phase, no zero-point energy; products apart; closed-shell steps only; lowest routes found; ±0.7 kcal/mol)

R = cyanomethyl: N#CCCC(=O)NCCO → CCC#N.O=C=NCCO

| R | barrier relative to R = H (kcal/mol) | reaction energy (kcal/mol) |
|---|---|---|
| peroxycarboxy | -4.8 | +17.7 |
| cyanomethyl | -0.6 | +18.7 |
| H | 0.0 | +17.4 |
| 4-chlorophenyl | +0.4 | +19.9 |
| oxiranyl | +4.0 | +21.2 |
(R = H: 88.8 kcal/mol)